Computed reactions and their energies (electronic energies, gas phase; reactants and products apart; ±0.6 kcal/mol)

reaction, reaction energy (kcal/mol)
C#N.COC/C=C/C#N>>CO/C=C/C(C#N)C=N  -6.7
C#N.COC/C=C/C#N>>COCC1C=C=NC=N1  32.2
C#N.COC/C=C/C#N>>COCC=C=C=NC=N  31.5
C=CC(=C)OC.N#C/C=C/Cl>>COC1=CC[C@@H](C#N)[C@H](Cl)C1  -46.8
NC1(N)CCCN1>>N=C(N)CCCN  1.3
NC1(N)CCCN1>>N.N=C1CCCN1  3.1
NC1(N)CCCN1>>N.NC1=NCCC1  1.3
NC1(N)CCCN1>>CCCNC(=N)N  -3.5
NC1(N)CCCN1>>NC1(N)C[CH-]C[NH2+]1  66.1
NC1(N)CCCN1>>N[C@@H]1CCN[C@@H]1N  5.2
CO[C@@]1(C)[SiH2]B(C)[C@]1(C)F>>CO[C@@]1(C)[SiH2]CB[C@]1(C)F  -19.6
CO[C@@]1(C)[SiH2]B(C)[C@]1(C)F>>C=C1B(C)[SiH2]C1(C)OC.F  10.6